Easiest reactions found, calculated (electronic energies, gas phase; products apart; closed-shell steps only; from a machine-learned potential, ±0.02 eV)

Start: N#CC(CS)CCl

| product | barrier (eV) | reaction energy (eV) | kind |
|---|---|---|---|
| C=S.N=C=CCCl | 2.54 | 2.30 |  |
| ClCC1[C]NSC1 | 2.71 | 1.81 |  |
| N=C1SCC1CCl | 2.94 | 0.28 |  |
| C=C(C#N)CS.Cl | 2.96 | 0.74 | loss of hydrogen chloride |
| C=C(C#N)CCl.S | 3.17 | 0.91 | loss of hydrogen sulfide |
| C=S.N#CCCCl | 3.83 | 1.19 |  |
| N=C=C(CS)CCl | 3.95 | 1.06 |  |

---

Start: O=C1CCC(O)OC1

| product | barrier (eV) | reaction energy (eV) | kind |
|---|---|---|---|
| O=CCCC(=O)CO | 1.98 | 0.17 |  |
| O[C@@]12CC[C@@H](OC1)O2 | 2.84 | 0.22 |  |
| OC1=COC(O)CC1 | 3.19 | 0.44 | [1,3] hydrogen shift |
| O=C(CO)C/C=C/O | 3.30 | 0.62 |  |
| C=C(O)CCC(=O)O | 3.32 | -0.50 |  |
| CCC(=O)COC=O | 3.84 | -0.18 |  |